Computed reactions, easiest found (gas phase, electronic energies; relative to separate molecules; ±4 kJ/mol)

# CBC.COCOc1ccccc1
→ COCO[C@H]1C=C[C@H](B(C)C)C=C1: reaction energy 17 kJ/mol; activation energy 170 kJ/mol
→ COCOC1=CCC=CC1B(C)C: reaction energy 3 kJ/mol; activation energy 177 kJ/mol
→ C[O+]1COC2(C=CCC=C2)[B-]1(C)C: reaction energy 0 kJ/mol; activation energy 208 kJ/mol